Addition, calculated (gas phase, electronic energies; relative to separate molecules; closed-shell steps only)

(barrier, reaction energy; kcal/mol)
Clc1cccnc1.O=c1[nH][nH]nc1Cl | ClC1=CC(Oc2[nH]nnc2Cl)C=NC1 | 35.2 ± 1.0 | +14.5 ± 1.0
CN(C)C.N#C/C=C/Cl | CN(C)CC(C#N)CCl | 92.2 ± 0.7 | -25.4 ± 0.6
C/C=C(\Cl)CS.NN=C=C=O | C/C=C(\Cl)CSC(=O)/C=N\N | 24.1 ± 0.8 | -55.7 ± 0.8
C[SiH](C)N1N(O)N1F.O=CC(Cl)CS | C[Si](C)(OCC(Cl)CS)N1N(O)N1F | 28.3 ± 1.0 | -49.8 ± 1.0
BO.N#C/C=C/O | BOC(O)CC#N | 47.9 ± 0.5 | -15.8 ± 0.5
Br.N#C/C=C/CC(=O)O | N#CC(Br)CCC(=O)O | 43.8 ± 2.1 | -17.4 ± 0.7